Lowest calculated barriers found (gas phase, no zero-point energy; ±0.7 kcal/mol)

Start: C/C=C(\C)N(C)/C(C)=C\N
→ CC/C(C)=[N+](\C)[C-](C)C=N: barrier 43 kcal/mol, ΔE 21 kcal/mol  ([1,6] hydrogen shift)
→ C=C([CH-]N)[NH+](C)/C(C)=C/C: barrier 75 kcal/mol, ΔE 64 kcal/mol  ([1,3] hydrogen shift)